Easiest reactions found, calculated (electronic energies, gas phase; reactants and products apart; closed-shell steps only; from a machine-learned potential)

product, reaction energy, barrier (eV)

C[C@@](CN)(CO)[C@H](S)C=N
C/C(=C/N)CO.N/C=C\S	0.84 ± 0.03	2.82 ± 0.03
CC(CN)CO.N=CC=S	1.02 ± 0.03	3.38 ± 0.03
C=O.C[C@H](CN)[C@H](S)C=N	0.95 ± 0.03	4.20 ± 0.03
C=N.C[C@@H](CO)[C@H](S)C=N	1.11 ± 0.03	4.64 ± 0.03


CCC(CS)C(C)=N
C/C(N)=C\CS.C=C	1.31 ± 0.02	2.49 ± 0.02
CC/C(CS)=C(/C)N	0.12 ± 0.02	2.97 ± 0.02
CC[C@@H]1CSN[C@@H]1C	0.06 ± 0.02	3.21 ± 0.02
C=S.CCCC(C)=N	1.20 ± 0.02	3.65 ± 0.02
CCCC(S)C(C)=N	0.06 ± 0.02	4.04 ± 0.03
C.CCC(C#N)CS	0.19 ± 0.02	4.34 ± 0.03
CC#N.CCCCS	0.27 ± 0.02	4.38 ± 0.03


CCC(C)(C)CC(C)(O)N=S
CCC(C)(C)C1[NH+]([S-])C1(C)O	0.21 ± 0.09	1.94 ± 0.09
CCC(C)(C)CC1(O)C[NH+]1[S-]	0.29 ± 0.09	2.04 ± 0.09
CCC(C)(C)/C=C(\C)N=S.O	0.66 ± 0.09	2.99 ± 0.09


C#C/C(O)=C\F.C#COC=C=C
C#CO[C@@H](C=C)[C@H](F)C(=O)C#C	-2.07 ± 0.04	1.11 ± 0.04
C=C=COC1=CC(F)C(O)=C=C1	-2.16 ± 0.04	1.44 ± 0.04
C#CO[C@@H](C#C)[C@@](O)(C#C)CF	-1.05 ± 0.04	1.62 ± 0.04


CC1BCCC1.Cl/C(Br)=C1\CO1
C[C@@H]1CCCB1[C@@](Cl)(Br)[C@H]1CO1	-2.17 ± 0.04	0.37 ± 0.04
C[C@@H]1B[C@@]2(CO2)[C@](Cl)(Br)CCC1	-1.82 ± 0.04	0.81 ± 0.04
C=O.C[C@@H]1BCC[C@H]1/C=C(\Cl)Br	-1.34 ± 0.04	2.99 ± 0.04


CC(C)C1CCCCO1
CC(C)/C=C/CCCO	0.65 ± 0.02	3.53 ± 0.02
C=CCCC(O)C(C)C	0.58 ± 0.02	3.55 ± 0.02
CC(C)CCCCC=O	0.17 ± 0.02	3.97 ± 0.09
CCCCC(=O)C(C)C	-0.12 ± 0.02	3.99 ± 0.09


O=C1OON1O.OC1=CN=CO1
ON1OOC1(O)Oc1cnco1	-0.02 ± 0.04	1.85 ± 0.04


FC1=NC2CN2N1
F[C-]1N=CCN=[NH+]1	0.17 ± 0.02	0.27 ± 0.02
C=N/C=N\C(=N)F	-0.89 ± 0.02	2.12 ± 0.02


N#CO[C@@H]1NSN[C@@H]1Cl
ClC1C=NSN1.N=C=O	-0.94 ± 0.03	0.59 ± 0.03
Cl.N#COC1C=NSN1	0.19 ± 0.03	1.53 ± 0.03
N#CO[C@H](N=S)[C@H](N)Cl	0.69 ± 0.09	2.41 ± 0.03


C1OC2[SiH2]CN12
C=NC[SiH2]C=O	-1.12 ± 0.02	1.30 ± 0.09
C1=NC[SiH2]1.C=O	-0.08 ± 0.02	1.50 ± 0.02


CC1=CON1F.N#CS/C=C\Br
C=C1C(C(=N)S/C=C\Br)ON1F	-0.83 ± 0.04	1.50 ± 0.04


CC=C=C(CC)NC(=O)CC
C/C=C([O-])/[NH+]=C(\C=C\C)CC	0.93 ± 0.03	2.28 ± 0.03
C/C=C/C(CC)=N\C(=O)CC	-0.56 ± 0.03	3.35 ± 0.03
CC.CC=C=C(CC)N=C=O	0.72 ± 0.03	3.67 ± 0.03